Computed reactions, easiest found (gas phase, no zero-point energy; products apart; closed-shell steps only; from a machine-learned potential, ±0.6 kcal/mol)

{"reactant": "CCSC(=N)C#CO", "reactions_kcal_mol": [{"product": "CC=S.N=C=C=CO", "barrier": 45.6, "reaction_energy": 20.9}, {"product": "C=C.NC(=S)C#CO", "barrier": 46.9, "reaction_energy": 16.8, "type": "loss of ethylene"}, {"product": "CCSC(N)=C=C=O", "barrier": 56.8, "reaction_energy": -26.5, "type": "[1,5] hydrogen shift"}, {"product": "CCSC(=N)C=C=O", "barrier": 61.3, "reaction_energy": -32.7}, {"product": "C#CO.CCSC#N", "barrier": 93.6, "reaction_energy": 14.9}]}

{"reactant": "C#C[C@@H]1CC[C@H](c2ccco2)C1=O", "reactions_kcal_mol": [{"product": "C#C[C@@H]1CC[C@H](C(=O)C=C=C)C1=O", "barrier": 89.7, "reaction_energy": 25.9}, {"product": "C#CC(C)C(=O)C(=C)c1ccco1", "barrier": 105.0, "reaction_energy": 12.3}]}

{"reactant": "C=C[C@@H]1C(=O)O[C@@]1(O)F", "reactions_kcal_mol": [{"product": "C=C/C=C(\\O)F.O=C=O", "barrier": 35.4, "reaction_energy": -7.4, "type": "retro-[2+2] cycloaddition"}, {"product": "C=CC1C(=O)OC1=O.F", "barrier": 43.2, "reaction_energy": 6.6, "type": "loss of hydrogen fluoride"}, {"product": "C=CC=C=O.O=C(O)F", "barrier": 43.6, "reaction_energy": 12.0, "type": "retro-[2+2] cycloaddition"}]}